Substituent effects on [R]c1ccc[nH]1 with phosphine (addition), computed (electronic energies, gas phase; relative to separate molecules; lowest routes found)

R = dimethylamino: CN(C)c1ccc[nH]1.P → CN(C)[C@@H]1NC=C[C@H]1P

barrier, reaction energy (kcal/mol)
dimethylamino: 52.7 ± 2.1, -1.7 ± 0.7
methoxy: 51.8 ± 2.1, -3.6 ± 0.6
dimethylphosphino: 48.8 ± 0.7, 4.1 ± 0.7
H: 49.6 ± 2.0, 1.4 ± 0.4
cyclopropyl: 50.4 ± 2.1, 0.5 ± 0.6